Easiest reactions found, calculated (gas phase, no zero-point energy; reactants and products apart; closed-shell steps only; from a machine-learned potential)

C[C@H](O)[C@]1([C@@H]2CN2)NO1

| product | reaction energy (kJ/mol) | barrier (kJ/mol) | kind |
|---|---|---|---|
| [CH2-]/[NH+]=C/[C@@]1([C@H](C)O)NO1 | 69 ± 3 | 200 ± 3 | ring opening |

* * *

C=C(C)/C(C)=C\C

| product | reaction energy (kJ/mol) | barrier (kJ/mol) | kind |
|---|---|---|---|
| C=CC(C)=C(C)C | -2 ± 1 | 162 ± 1 | [1,5] hydrogen shift |
| CC1=C(C)C(C)C1 | 16 ± 1 | 192 ± 1 | ring closure (ring of 4) |
| C.C=C=C(C)C=C | 131 ± 1 | 385 ± 1 | loss of methane |
| CC1=CCC1(C)C | 23 ± 1 | 408 ± 1 |  |

* * *

C[C@H]1O[C@@](C)(F)[C@H]1O

| product | reaction energy (kJ/mol) | barrier (kJ/mol) | kind |
|---|---|---|---|
| C=C1O[C@H](C)[C@@H]1O.F | 100 ± 2 | 169 ± 2 | loss of hydrogen fluoride |
| C/C=C\O.CC(=O)F | -3 ± 2 | 248 ± 2 | retro-[2+2] cycloaddition |
| C=C(F)[C@@H](O)[C@@H](C)O | 22 ± 2 | 308 ± 2 |  |
| C/C(F)=C/O.CC=O | 74 ± 2 | 318 ± 2 | retro-[2+2] cycloaddition |

* * *

CPCOC1CNC1

| product | reaction energy (kJ/mol) | barrier (kJ/mol) | kind |
|---|---|---|---|
| C=PC.OC1CNC1 | 61 ± 2 | 239 ± 2 |  |
| C=O.CPC1CNC1 | 47 ± 2 | 299 ± 2 | loss of formaldehyde |

* * *

CC1=C(O)OC1NN

| product | reaction energy (kJ/mol) | barrier (kJ/mol) | kind |
|---|---|---|---|
| C/C(=C\NN)C(=O)O | -168 ± 2 | 18 ± 2 | ring opening |
| C/C(=C/NN)C(=O)O | -181 ± 2 | 40 ± 2 | ring opening |

* * *

C/C(=C\CCO)C(C)C

| product | reaction energy (kJ/mol) | barrier (kJ/mol) | kind |
|---|---|---|---|
| C=CC(C)C(C)C.C=O | 92 ± 2 | 206 ± 2 | loss of formaldehyde |
| CC(C)[C@H](C)[C@H]1CCO1 | 41 ± 2 | 318 ± 2 |  |
| C=CC(=C)C(C)C.CO | 105 ± 2 | 325 ± 9 | loss of methanol |
| C/C=C(\C)C(C)C.C=O | 82 ± 2 | 384 ± 2 | loss of formaldehyde |

* * *

C=C(Cl)C(Cl)=C=O

| product | reaction energy (kJ/mol) | barrier (kJ/mol) | kind |
|---|---|---|---|
| O=C1CC(Cl)=C1Cl | -24 ± 2 | 97 ± 2 | ring closure (ring of 4) |
| C=C=C(Cl)C(=O)Cl | 3 ± 2 | 153 ± 2 | [1,3] shift of a group |

* * *

OCC1=C=C(O)NCC1

| product | reaction energy (kJ/mol) | barrier (kJ/mol) | kind |
|---|---|---|---|
| O=C1C=C(CO)CCN1 | -209 ± 3 | 75 ± 3 | [1,3] hydrogen shift |
| NCCC(=C=C=O)CO | 2 ± 3 | 200 ± 3 |  |
| C=C.N=C(O)C#CCO | 87 ± 3 | 228 ± 3 | retro-[4+2] cycloaddition |
| OCC1=CC(O)=NCC1 | -165 ± 3 | 328 ± 3 | [1,3] hydrogen shift |

* * *

CC(=N)C1=NCCC1C

| product | reaction energy (kJ/mol) | barrier (kJ/mol) | kind |
|---|---|---|---|
| C.CC(=N)C1=CCC=N1 | 75 ± 3 | 335 ± 3 | loss of methane |
| C/C(N)=C1\N=CCC1C | 9 ± 3 | 352 ± 3 | [1,5] hydrogen shift |
| C=NC(C(=C)C)C(C)=N | 119 ± 3 | 378 ± 3 |  |
| CC1=N[C@]12NCC[C@@H]2C | 123 ± 3 | 388 ± 3 |  |
| C/C=N\C(=C\C)C(C)=N | 94 ± 3 | 402 ± 3 |  |
| C.CC1CCN=C1C#N | 44 ± 3 | 428 ± 3 | loss of methane |

* * *

C#CB(P)C#CC

| product | reaction energy (kJ/mol) | barrier (kJ/mol) | kind |
|---|---|---|---|
| C=C=C1B(P)C1=C | 118 ± 2 | 228 ± 2 |  |
| C#CB1P/C1=C/C | 39 ± 2 | 251 ± 2 |  |
| C=C1PB1C#CC | 30 ± 2 | 256 ± 2 |  |

* * *

COCC(C=O)C(=S)S

| product | reaction energy (kJ/mol) | barrier (kJ/mol) | kind |
|---|---|---|---|
| COC/C=C/O.S=C=S | 12 ± 3 | 119 ± 3 |  |
| COC[C@H]1C(=S)S[C@@H]1O | -3 ± 3 | 132 ± 3 |  |
| C=C(C=O)C(=S)S.CO | 58 ± 3 | 199 ± 3 | loss of methanol |
| COCC1COSC1=S | 19 ± 3 | 263 ± 9 |  |
| COCC(=C=S)C=O.S | 95 ± 3 | 285 ± 3 | loss of hydrogen sulfide |

* * *

CC(C=N)N=O.C[SiH2]C(=O)Br

| product | reaction energy (kJ/mol) | barrier (kJ/mol) | kind |
|---|---|---|---|
| C[SiH2][C@](O)(Br)/N=C/[C@@H](C)N=O | -28 ± 3 | 141 ± 3 | addition |